Lowest calculated barriers found (electronic energies, gas phase; products apart; from a machine-learned potential)

N/C(C#CO)=N\CCl
  C=NC(=N)C#CO.Cl   Ea = 16 ± 1 kcal/mol   energy change 23 ± 1 kcal/mol
  NC(=C=C=O)NCCl   Ea = 29 ± 1 kcal/mol   energy change -26 ± 1 kcal/mol
  N/C(C=C=O)=N\CCl   Ea = 62 ± 1 kcal/mol   energy change -35 ± 1 kcal/mol

* * *

C=C(Cl)C=C=C(C)C
  CC(C)=C1C=C(Cl)C1   Ea = 37 ± 1 kcal/mol   energy change -4 ± 1 kcal/mol
  C=C(C)C1=CC1(C)Cl   Ea = 55 ± 1 kcal/mol   energy change 13 ± 1 kcal/mol
  C=C(C)/C=C\C(=C)Cl   Ea = 69 ± 1 kcal/mol   energy change -7 ± 1 kcal/mol
  C=C=C=C=C(C)C.Cl   Ea = 75 ± 1 kcal/mol   energy change 35 ± 1 kcal/mol
  C#CC(C)C.C#CCl   Ea = 84 ± 1 kcal/mol   energy change 53 ± 1 kcal/mol

* * *

S=C1CN2NC2(S)CN1
  S=C1C[NH+]2NC2([S-])CN1   Ea = 30 ± 1 kcal/mol   energy change 14 ± 1 kcal/mol
  SC1=NCC2(S)NN2C1   Ea = 41 ± 1 kcal/mol   energy change 12 ± 1 kcal/mol
  NN1CC(=S)NCC1=S   Ea = 45 ± 1 kcal/mol   energy change -24 ± 1 kcal/mol
  N=C1CNC(=S)CN1S   Ea = 49 ± 2 kcal/mol   energy change -28 ± 1 kcal/mol
  S=C1CN=C(NS)CN1   Ea = 50 ± 2 kcal/mol   energy change -28 ± 1 kcal/mol
  S.S=C1CN2N=C2CN1   Ea = 72 ± 1 kcal/mol   energy change 38 ± 1 kcal/mol

* * *

CSSC#CC(=O)O
  C=S.O=C(O)C=C=S   Ea = 34 ± 1 kcal/mol   energy change 12 ± 1 kcal/mol
  C#CSSC.O=C=O   Ea = 60 ± 1 kcal/mol   energy change -7 ± 1 kcal/mol